Calculated reactions, lowest barriers found (gas phase, no zero-point energy; reactants and products apart; machine-learned potential)

From C=C(Cl)/C(F)=C/O

| product | barrier (kJ/mol) | reaction energy (kJ/mol) | kind |
|---|---|---|---|
| OC1CC(Cl)=C1F | 161 ± 2 | 46 ± 2 | ring closure (ring of 4) |
| C=C=C(F)C=O.Cl | 268 ± 2 | 115 ± 2 | loss of hydrogen chloride |
| C=C(Cl)C(F)[C]O | 298 ± 2 | 200 ± 2 | [1,2] hydrogen shift |
| C/C(Cl)=C(\F)C=O | 326 ± 2 | -23 ± 2 | [1,5] hydrogen shift |
| C/C(Cl)=C(/F)C=O | 349 ± 9 | -24 ± 2 | [1,5] hydrogen shift |


From CC(=O)OC#CO

| product | barrier (kJ/mol) | reaction energy (kJ/mol) | kind |
|---|---|---|---|
| C=C=O.O=C=CO | 194 ± 1 | 25 ± 1 | loss of ketene |
| C=C(O)OC#CO | 321 ± 1 | 101 ± 1 | [1,3] hydrogen shift |


From C/C(O)=C/NO.N/C=C(\O)PCl

| product | barrier (kJ/mol) | reaction energy (kJ/mol) | kind |
|---|---|---|---|
| C[C@@](O)(CNO)[C@H](N)/C(O)=P/Cl | 109 ± 4 | -110 ± 4 | addition |
| C[C@@](O)(C=N)[C@@](O)(C=N)PCl.O | 128 ± 4 | -180 ± 4 |  |
| C[C@@](O)(CNO)[C@@H](N)C(=O)PCl | 143 ± 4 | -93 ± 4 | addition |
| C=C(O)[C@@H](NO)[C@@H](N)[C@H](O)PCl | 177 ± 4 | -66 ± 4 | addition |